Calculated relative energies of isomers, kJ/mol (gas phase, electronic energies; best shapes found; machine-learned potential)

isomer,energy
CC(=O)SS,0
CSC(=O)S,3 ± 1
C=C(O)SS,72 ± 2
CC(=O)[SH]=S,112 ± 1
CC(=S)OS,116 ± 1

isomer,energy
CP[C@@]1(Cl)CCC[C@@H]1C,0
CC1CCCC1=[PH](C)Cl,45 ± 3
CCCC(C)/C(Cl)=P/C,53 ± 3
CCCCC/C(Cl)=P/C,56 ± 3

isomer,energy
CCC1(C)ON=CC1=N,0
C[C@@]12CC[C@]1(N)C=NO2,37 ± 3
CC1CCC(=N)C=NO1,48 ± 3
C=C(N)/C=N\OC(=C)C,102 ± 3
CC1=CCC1(N)/C=N\O,123 ± 3
C=C1CCC1(N)/C=N\O,131 ± 3
C[C@@]12CC[C@]1(N)[C]NO2,182 ± 3

isomer,energy
C/N=C(\C)C(C)CN,0
C=N[C@@H](C)[C@H](C)CN,20 ± 2
C[C@@H]1N(C)[C@@]1(C)CN,75 ± 2

isomer,energy
CC(=O)C1=CCCOC1,0
C=C(CCC=O)C(C)=O,4 ± 2
C=C/C=C(\CO)C(C)=O,47 ± 2
C=C(O)C1=CCCOC1,49 ± 2
CC1=C2COCCC2O1,131 ± 2

isomer,energy
C=C(NN=O)C(C)O,0
C=C(/N=N\O)C(C)O,19 ± 3
CC(=N)C(C)ON=O,19 ± 3
C=C(N)C(C)ON=O,31 ± 3
C=C1NN(O)OC1C,130 ± 3
C=C(/[NH+]=N\O)C(C)[O-],275 ± 3

isomer,energy
CC1CC=C(SS)C(N)=C1N,0
C/C=C(N)/C(N)=C1\CCSS1,18 ± 3
C=C/C(SS)=C(N)\C(N)=C\C,68 ± 3
C=CC(=S=S)C(N)/C(N)=C/C,117 ± 3

isomer,energy
C[C@@]12N=C(Cl)O[C@@H]1S2,0
C/C(C=O)=N/C(=S)Cl,28 ± 2
CC1=N[C@@]2(Cl)O[C@@H]1S2,137 ± 2

isomer,energy
N#CC1=C(CCl)CC1/C=N/F,0
N=C=C1/C(=C/Cl)CC1/C=N/F,104 ± 3
N=C1C2=C3C[C@@H]2[C@@H]1N(F)[C@@H]3Cl,311 ± 3

isomer,energy
COCC1=CCC(C)C1,0
COC[C@@H]1C=CC[C@@H]1C,10 ± 2
C=CCC/C=C/COC,89 ± 2
C=CCC(C=C)COC,92 ± 2